Calculated reactions, lowest barriers found (gas phase, no zero-point energy; products apart; ±2 kJ/mol)

reaction, barrier, reaction energy (kJ/mol)
CC(C#N)=C(O)O -> CC(=C=N)C(=O)O | 163 | 14
CC(C#N)=C(O)O -> CC(=C=O)C#N.O | 208 | 83
CC(C#N)=C(O)O -> CC(C#N)C(=O)O | 229 | -61
CC(C#N)=C(O)O -> C=C(C#N)C(=O)O.[H][H] | 254 | 87
CC(C#N)=C(O)O -> N=C1CC1=C(O)O | 529 | 211
C=CO[C@H](CC)[C@H]1OC[C@@H]1C -> C/C=C\[C@H]1OC[C@@H]1C.CC=O | 210 | 34
C=CO[C@H](CC)[C@H]1OC[C@@H]1C -> C=CO/C(=C\C(C)CO)CC | 285 | -41
C=CO[C@H](CC)[C@H]1OC[C@@H]1C -> C=COC(/C=C/C)CC.C=O | 285 | 51
C=CO[C@H](CC)[C@H]1OC[C@@H]1C -> C=COC(/C=C(\C)CO)CC | 381 | -35
C=CO[C@H](CC)[C@H]1OC[C@@H]1C -> CC[C@H]1O[C@H](C)[C@]2(C)CO[C@H]12 | 382 | -90
C=CO[C@H](CC)[C@H]1OC[C@@H]1C -> CC[C@H]1OCC[C@]2(C)CO[C@H]12 | 474 | -73
C/C=C(\Cl)C(C)(C)Br -> CC(C)=C(Cl)C(C)Br | 166 | 1
C/C=C(\Cl)C(C)(C)Br -> Br.C=CC(Cl)=C(C)C | 193 | 81
C/C=C(\Cl)C(C)(C)Br -> C/C(Cl)=C/C(C)(C)Br | 361 | 7